Calculated reactions, lowest barriers found (gas phase, electronic energies; reactants and products apart; closed-shell steps only; from a machine-learned potential)

Reactions of C=CC(F)Br.COC1CO1

| product | reaction energy (eV) | barrier (eV) | kind |
|---|---|---|---|
| CO[C@@H]1CC[C@@H]([C@H](F)Br)O1 | -2.36 ± 0.03 | 2.68 ± 0.09 |  |
| Br.F/C=C/CCOC1CO1 | -0.29 ± 0.03 | 2.69 ± 0.03 |  |
| F[C@@H](Br)CCCO[C@H]1CO1 | -1.24 ± 0.03 | 2.78 ± 0.09 | addition |

* * *

Reactions of C=C1/C(=C/F)N[C@@H](C)[C@@H]1S

| product | reaction energy (eV) | barrier (eV) | kind |
|---|---|---|---|
| C=C1[C@H]2S[C@]1(CF)N[C@H]2C | 0.56 ± 0.03 | 1.71 ± 0.03 |  |
| C=CC(S)C(=C)C(=N)CF | 0.56 ± 0.03 | 2.86 ± 0.03 |  |
| C=C(C=S)/C(=C/F)NCC | 0.81 ± 0.03 | 3.38 ± 0.03 |  |
| C.C=C1/C(=C/F)N=CC1S | 0.80 ± 0.03 | 3.82 ± 0.09 | loss of methane |

* * *

Reactions of C=C1C/C1=N/O.CCN1NN1OC#N

| product | reaction energy (eV) | barrier (eV) | kind |
|---|---|---|---|
| CCN1NN1OC1=NCC2=C(C2)N1O | -0.45 ± 0.04 | 1.60 ± 0.04 | [4+2] cycloaddition |

* * *

Reactions of CCC(=O)/N=C(\C)OC

| product | reaction energy (eV) | barrier (eV) | kind |
|---|---|---|---|
| C=C(/N=C(\O)CC)OC | 0.73 ± 0.03 | 1.43 ± 0.03 | [1,5] hydrogen shift |
| CCC(=O)N(C)C(C)=O | -0.66 ± 0.03 | 2.33 ± 0.03 | [1,3] shift of a group |
| C=C.COC(C)N=C=O | 1.30 ± 0.03 | 2.76 ± 0.03 | loss of ethylene |
| C/C=C([O-])\[NH+]=C(/C)OC | 1.82 ± 0.03 | 3.04 ± 0.03 | [1,3] hydrogen shift |
| CO[C@@H](C)/N=C1/O[C@H]1C | 2.03 ± 0.03 | 3.40 ± 0.03 |  |
| C=C(N=C=O)OC.CC | 1.05 ± 0.03 | 3.46 ± 0.03 | loss of ethane |
| CCC1=NC(OC)CO1 | 0.49 ± 0.03 | 4.00 ± 0.03 |  |